Computed reactant, transition state and product (gas phase, no zero-point energy; ±0.8 kcal/mol)

CN1PC1(N)CO → CN([PH-])C(=[NH2+])CO (ring opening)

Reactant (Å):
C 1.3 -0.6 1.6
N 0.3 -0.9 0.7
P -1.4 -0.6 1.1
C -0.2 -0.0 -0.2
N 0.3 1.3 -0.3
C -0.4 -0.6 -1.6
O -1.3 0.2 -2.4
H 1.2 0.4 2.1
H 2.3 -0.6 1.1
H 1.4 -1.3 2.4
H -1.3 0.6 1.8
H -0.1 1.8 -1.0
H 0.2 1.8 0.6
H -0.7 -1.6 -1.6
H 0.5 -0.5 -2.2
H -2.2 0.2 -1.9

Transition state (Å), 10.4 kcal/mol above it:
C 1.1 -0.5 1.8
N 0.1 -0.7 0.7
P -1.6 -1.0 1.0
C 0.2 0.0 -0.4
N 0.9 1.2 -0.4
C -0.4 -0.4 -1.7
O -1.6 0.3 -2.0
H 0.8 0.5 2.3
H 2.1 -0.5 1.4
H 0.9 -1.3 2.5
H -1.9 0.4 1.2
H 0.7 1.8 -1.2
H 1.1 1.6 0.4
H -0.6 -1.5 -1.6
H 0.3 -0.3 -2.5
H -2.2 0.1 -1.3

Product (Å), at 4.9 kcal/mol:
C 0.6 0.1 1.9
N -0.1 -0.3 0.7
P -1.5 -1.5 0.9
C 0.3 0.1 -0.5
N 1.5 0.7 -0.7
C -0.5 -0.3 -1.8
O -1.8 0.2 -1.7
H 0.8 1.2 1.8
H 1.6 -0.4 1.9
H 0.0 -0.1 2.7
H -2.1 -0.7 1.9
H 1.7 1.1 -1.5
H 2.0 1.0 0.1
H -0.4 -1.3 -1.9
H 0.0 0.2 -2.6
H -2.2 -0.3 -1.0

Bond lengths, start to saddle to product (Å; atoms in order): P3–C4 1.90, 2.50, 2.74


C[C@@H]1O[C@@H]1N=S → C/C=[O+]/C=N\[S-] (ring opening)

Reactant (Å):
C -0.1 -0.6 1.3
C -0.0 -0.8 -0.2
O 1.1 -0.3 -0.9
C -0.1 0.3 -1.2
N -0.5 1.6 -0.8
S 0.6 2.5 0.1
H 0.9 -0.4 1.7
H -0.7 0.3 1.6
H -0.5 -1.5 1.8
H -0.4 -1.8 -0.5
H -0.6 0.1 -2.2

Transition state (Å), 25.7 kcal/mol above it:
C -0.0 -0.6 1.3
C 0.1 -1.0 -0.1
O 0.9 -0.3 -0.9
C -0.2 0.6 -1.3
N -0.3 1.8 -1.0
S 0.5 2.5 0.2
H 0.9 -0.2 1.7
H -0.7 0.2 1.4
H -0.4 -1.5 1.9
H -0.2 -2.0 -0.5
H -0.9 0.1 -2.1

Product (Å), at 15.6 kcal/mol:
C -0.2 -1.2 1.6
C -0.3 -0.8 0.1
O 0.2 0.4 -0.1
C 0.2 0.8 -1.4
N 0.6 2.0 -1.8
S 1.2 3.2 -0.9
H 0.8 -1.1 2.0
H -0.9 -0.6 2.2
H -0.5 -2.2 1.7
H -1.1 -1.2 -0.5
H -0.2 0.1 -2.1

Bond lengths, start to saddle to product (Å; atoms in order): C2–C4 1.48, 2.05, 2.32


BNC1=C(C)C1C(=S)C#CO → BNC1=C(C)C1C(S)=C=C=O ([1,5] hydrogen shift)

Reactant (Å):
B -1.1 -2.0 -1.9
N -1.5 -0.8 -1.4
C -1.1 -0.4 -0.1
C -1.0 0.5 0.8
C -1.3 1.8 1.5
C -0.2 -0.8 1.0
C 1.2 -0.8 0.9
S 2.2 -1.8 1.8
C 1.8 0.2 0.0
C 2.3 1.0 -0.7
O 2.7 1.9 -1.5
H -1.5 -2.3 -3.0
H -0.4 -2.7 -1.3
H -2.0 -0.2 -1.9
H -2.1 2.4 0.9
H -0.4 2.4 1.6
H -1.7 1.6 2.5
H -0.6 -1.6 1.7
H 3.7 1.9 -1.6

Transition state (Å), 27.1 kcal/mol above it:
B -1.2 -2.0 -1.9
N -1.7 -0.9 -1.2
C -1.2 -0.4 -0.1
C -1.2 0.5 0.8
C -1.6 1.7 1.6
C -0.0 -0.5 0.8
C 1.3 -0.1 0.3
S 2.7 -0.8 0.9
C 1.4 1.0 -0.6
C 2.6 1.3 -1.0
O 3.8 1.1 -0.9
H -1.7 -2.4 -2.9
H -0.2 -2.5 -1.5
H -2.6 -0.5 -1.6
H -2.6 2.0 1.3
H -0.9 2.5 1.4
H -1.6 1.5 2.6
H -0.0 -1.3 1.5
H 3.7 0.3 -0.1

Product (Å), at -17.1 kcal/mol:
B -1.1 -2.0 -1.9
N -1.7 -0.9 -1.3
C -1.2 -0.4 -0.1
C -1.1 0.5 0.8
C -1.5 1.8 1.5
C -0.0 -0.5 0.8
C 1.3 -0.2 0.4
S 2.6 -1.2 1.2
C 1.6 0.8 -0.5
C 2.5 1.5 -1.1
O 3.2 2.1 -1.7
H -1.6 -2.4 -2.9
H -0.2 -2.6 -1.4
H -2.4 -0.4 -1.7
H -2.4 2.2 1.1
H -0.7 2.5 1.5
H -1.7 1.6 2.6
H -0.1 -1.4 1.6
H 3.6 -0.6 0.6

Changing bonds at start, saddle and product (Å; atoms numbered as listed): O11–H19 0.96, 1.16, 3.60; S8–H19 5.18, 1.81, 1.34